Calculated relative energies of isomers, kJ/mol (electronic energies, gas phase; best shapes found; ±3 kJ/mol)

COCOC(=[NH2+])CCCl  0
[NH2+]=C(CCCl)COCO  4
C=[O+]COC(N)CCCl  157

---

CCC(=O)[C@]1(C)CS[C@H]1O  0
CCC1=C(C)C(O)SCO1  14
CCC(OC=S)/C(C)=C/O  41
CC/C(OCS)=C(\C)C=O  65
CC=C=C(C)C(O)SCO  118

---

CC1=CCC(CF)SC1=O  0
CC1=CC=CSC1(O)CF  61
CC1=C(O)SC(CF)C=C1  62
C/C(=C/C=C/CF)C(O)=S  84
CC1=C[C@H]2[C@H](F)[C@H]2S[C@@H]1O  129
CC(=C=O)/C=C\C(S)CF  135

---

C=C=C(NC=S)C(C)F  0
CC(F)C1=C=CSCN1  53
C[C@H](F)[C@@H]1C2=CSCN21  97
C#C/C(=[NH+]\C[S-])C(C)F  147